Calculated reactions, lowest barriers found (gas phase, no zero-point energy; products in contact; from a machine-learned potential)

product, reaction energy, barrier (kcal/mol)

From C#CCO[O-]
[CH-]=C1COO1	9.6 ± 0.2	12.7 ± 0.2  (ring closure (ring of 4))
[C-]1=COOC1	-6.6 ± 0.2	14.8 ± 0.2  (ring closure (ring of 5))
C#CC=O.[OH-]	-50.6 ± 0.3	22.9 ± 0.2  (loss of hydroxide)
C1OO1.[C-]#C	25.1 ± 0.2	36.5 ± 0.2
C=C=CO[O-]	-5.3 ± 0.2	44.8 ± 2.0  ([1,3] shift of a group)


From C=C(C)CO[O-]
C=C([CH2-])COO	10.3 ± 0.3	13.4 ± 0.2  ([1,5] hydrogen shift)
C[C-]1COOC1	18.7 ± 0.3	21.6 ± 0.2  (ring closure (ring of 5))
C=C(C)C([O-])O	-71.7 ± 0.3	25.2 ± 0.3
C=C(C)C=O.[OH-]	-59.1 ± 0.3	25.2 ± 0.3  (loss of hydroxide)


From [O-]OCS
C1OO1.[SH-]	-4.1 ± 0.3	11.7 ± 0.3